Calculated barriers (electronic energies, gas phase; ±3 kJ/mol)

reactant: C#C/C=C(N)/C(CCl)=C(/C)S
product: C=C=CC(=N)/C(CCl)=C(/C)S
barrier: 197 kJ/mol

reactant: C#C/C=C(N)/C(CCl)=C(/C)S
product: C=C=C[C@]1(N)/C(=C(/C)S)[C@H]1Cl
barrier: 332 kJ/mol

reactant: C#C/C=C(N)/C(CCl)=C(/C)S
product: C#C[C@H]1C(=N)[C@H](CCl)[C@@]1(C)S
barrier: 334 kJ/mol